Computed reactions, easiest found (gas phase, no zero-point energy; reactants and products apart; closed-shell steps only; from a machine-learned potential)

reactant: C=C1COC2SN12
product: C=C1COC(S)=N1
barrier: 138 ± 9 kJ/mol
reaction energy: -120 ± 2 kJ/mol

reactant: C=C1COC2SN12
product: C=C1COC=S=N1
barrier: 150 ± 2 kJ/mol
reaction energy: 38 ± 2 kJ/mol

reactant: C=C1COC2SN12
product: C1=NC2(CO1)CS2
barrier: 224 ± 9 kJ/mol
reaction energy: -106 ± 2 kJ/mol

reactant: C=C1COC2SN12
product: C=C(C=O)/N=C\S
barrier: 228 ± 9 kJ/mol
reaction energy: -71 ± 2 kJ/mol

reactant: C=C1COC2SN12
product: O=CSN=C1CC1
barrier: 239 ± 2 kJ/mol
reaction energy: 18 ± 2 kJ/mol


reactant: C/N=C(\Cl)ON.N=CC(O)S
product: C=N[C@](Cl)(ON)[C@@H](N)[C@H](O)S
barrier: 162 ± 3 kJ/mol
reaction energy: -50 ± 3 kJ/mol

reactant: C/N=C(\Cl)ON.N=CC(O)S
product: C=N[C@](Cl)(NC[C@@H](O)S)ON
barrier: 169 ± 3 kJ/mol
reaction energy: -42 ± 3 kJ/mol


reactant: C[Si@]12O[C@H]1C(Cl)=NS2
product: C[Si]12OC=C(Cl)N1S2
barrier: 135 ± 2 kJ/mol
reaction energy: -48 ± 2 kJ/mol

reactant: C[Si@]12O[C@H]1C(Cl)=NS2
product: C[Si]1(Cl)OC=C=NS1
barrier: 239 ± 2 kJ/mol
reaction energy: -72 ± 2 kJ/mol

reactant: C[Si@]12O[C@H]1C(Cl)=NS2
product: C=[Si]1SN=C(Cl)C1O
barrier: 275 ± 2 kJ/mol
reaction energy: 167 ± 2 kJ/mol


reactant: C=CC(C)(CC)CNN
product: CC[C@]1(C)CN(N)[C@H]1C
barrier: 231 ± 9 kJ/mol
reaction energy: -12 ± 3 kJ/mol

reactant: C=CC(C)(CC)CNN
product: C=CC(C)(C=N)CC.N
barrier: 283 ± 9 kJ/mol
reaction energy: -60 ± 3 kJ/mol

reactant: C=CC(C)(CC)CNN
product: CC1(CNN)CCCC1
barrier: 432 ± 3 kJ/mol
reaction energy: -71 ± 3 kJ/mol


reactant: C/C=C/N(CC)C(C)C
product: C=CC.CC/C=N/CC
barrier: 235 ± 3 kJ/mol
reaction energy: 65 ± 3 kJ/mol

reactant: C/C=C/N(CC)C(C)C
product: C=CC.CC/C=N\CC
barrier: 254 ± 3 kJ/mol
reaction energy: 82 ± 3 kJ/mol

reactant: C/C=C/N(CC)C(C)C
product: C/C=C/NC(C)C.C=C
barrier: 308 ± 3 kJ/mol
reaction energy: 85 ± 3 kJ/mol


reactant: CC#CCSC.FC(Cl)=C1NN1
product: CSC/C=C(\C)C(F)(Cl)C1=NN1
barrier: 130 ± 4 kJ/mol
reaction energy: -175 ± 4 kJ/mol


reactant: O=C(Cc1ccccc1)NO
product: O/N=C(/O)Cc1ccccc1
barrier: 194 ± 3 kJ/mol
reaction energy: 27 ± 3 kJ/mol

reactant: O=C(Cc1ccccc1)NO
product: O=C1CC2(C=CC=CC2)N1O
barrier: 264 ± 9 kJ/mol
reaction energy: 158 ± 3 kJ/mol

reactant: O=C(Cc1ccccc1)NO
product: O=C1CC2=CCC=CC2N1O
barrier: 336 ± 3 kJ/mol
reaction energy: 89 ± 3 kJ/mol

reactant: O=C(Cc1ccccc1)NO
product: Cc1ccccc1.O=C=NO
barrier: 352 ± 3 kJ/mol
reaction energy: 126 ± 3 kJ/mol


reactant: C#CC(P)CC.C=C(C)NC=N
product: C=C(C)/N=C\N/C=C/C(P)CC
barrier: 218 ± 4 kJ/mol
reaction energy: -132 ± 4 kJ/mol